Calculated reactions, lowest barriers found (electronic energies, gas phase; reactants and products apart; closed-shell steps only)

reaction, barrier, reaction energy (eV)
C/C(O)=C\NO.N=C=C1NC1=O >> CC(=O)C=N.NC#CN=C=O.O  0.10 ± 0.04  -2.85 ± 0.04
B[C@@H](C)[C@H](C)/C=N/C >> CBCC(C)/C=N/C  1.89 ± 0.02  -0.60 ± 0.02
B[C@@H](C)[C@H](C)/C=N/C >> B/C(=N\C)C(C)CC  2.54 ± 0.03  0.07 ± 0.02
B[C@@H](C)[C@H](C)/C=N/C >> CC1=C[NH+](C)[BH2-]C1C  3.12 ± 0.02  -1.08 ± 0.02
B[C@@H](C)[C@H](C)/C=N/C >> BC(C)/C(C)=C/NC  3.12 ± 0.02  0.20 ± 0.02
CCC(=O)C(C)NC(C)C >> CC/C(O)=C(\C)NC(C)C  3.34 ± 0.03  0.34 ± 0.03
CCC(=O)C(C)NC(C)C >> C.C/C=N/C(C)C(=O)CC  4.46 ± 0.03  0.52 ± 0.03
CCC(=O)C(C)NC(C)C >> C.C/C=N\C(C)C(=O)CC  4.46 ± 0.03  0.66 ± 0.03
CC/C(CN)=C(\C)F >> C=C=C(CC)CN.F  3.08 ± 0.02  1.16 ± 0.02
CC/C(CN)=C(\C)F >> C=C(F)C(=C)CC.N  3.16 ± 0.02  0.55 ± 0.02
CC/C(CN)=C(\C)F >> C.C=C(F)C(=C)CN  3.54 ± 0.09  0.86 ± 0.02
CC/C(CN)=C(\C)F >> CC[C@@]1([C@@H](C)F)CN1  3.62 ± 0.02  0.37 ± 0.02
Cc1ccc(COC=O)cc1 >> C=C1C=CC(C)=CC1OC=O  2.40 ± 0.02  1.26 ± 0.02
Cc1ccc(COC=O)cc1 >> C=C1C=CC(C)=CC1.O=C=O  2.71 ± 0.02  0.47 ± 0.02
Cc1ccc(COC=O)cc1 >> O=COCC1=C[C@@H]2C[C@@H]2C=C1  3.77 ± 0.09  1.62 ± 0.02
Cc1ccc(COC=O)cc1 >> C=C1C=CC(COC=O)C=C1  4.27 ± 0.02  1.23 ± 0.02
C=C(C)SC(C)NC >> C/C=N\C.CC(C)=S  1.43 ± 0.02  0.66 ± 0.02
C=C(C)SC(C)NC >> CNC(C)CC(C)=S  1.63 ± 0.02  -0.13 ± 0.02
C=C(C)SC(C)NC >> C=CC.CNC(C)=S  3.65 ± 0.03  0.11 ± 0.02
C=C(C)SC(C)NC >> C.C=C(C)S/C=N\C  3.77 ± 0.09  0.60 ± 0.02
C=C(C)SC(C)NC >> C#CC.CNC(C)S  3.90 ± 0.02  1.60 ± 0.02
C=C(C)SC(C)NC >> C=C=C.CNC(C)S  3.97 ± 0.02  1.66 ± 0.02
O=CCOC=O >> O=CO/C=C\O  2.08 ± 0.01  0.26 ± 0.01
O=CCOC=O >> OC1OC=CO1  2.11 ± 0.01  0.55 ± 0.01
O=CCOC=O >> O=COC1CO1  2.43 ± 0.01  0.86 ± 0.01
O=CCOC=O >> O=CCO.[C-]#[O+]  2.58 ± 0.01  0.37 ± 0.01
O=CCOC=O >> O=CO/C=C/O  2.98 ± 0.01  0.46 ± 0.01
O=CCOC=O >> O=C1COCO1  2.99 ± 0.01  -0.19 ± 0.01
O=CCOC=O >> C=CO.O=C=O  3.16 ± 0.01  -0.61 ± 0.01
O=CCOC=O >> O=CO.[C]1CO1  3.43 ± 0.01  3.09 ± 0.01
O=COCC(=O)O >> O=C1COC(O)O1  2.07 ± 0.01  0.35 ± 0.01
O=COCC(=O)O >> OC1=COC(O)O1  2.56 ± 0.01  1.57 ± 0.01
O=COCC(=O)O >> O=C(O)CO.[C-]#[O+]  3.15 ± 0.01  0.40 ± 0.01
O=COCC(=O)O >> O=COC=C(O)O  3.26 ± 0.01  1.14 ± 0.01
O=COCC(=O)O >> O=C1OCC(O)O1  3.52 ± 0.01  0.11 ± 0.01
C=C(C)B/C(CC)=C(\C)BC >> B/C(CC)=C(\C)BC.C=C=C  2.04 ± 0.03  2.13 ± 0.03
C=C(C)B/C(CC)=C(\C)BC >> CB/C(C)=C1/BCC(C)CC1  2.78 ± 0.04  -0.74 ± 0.03
O=COCS >> C=S.O=CO  1.33 ± 0.02  0.76 ± 0.02
O=COCS >> C=O.O=CS  2.54 ± 0.02  1.11 ± 0.02
O=COCS >> OCS.[C-]#[O+]  3.03 ± 0.02  0.49 ± 0.02
C[C@@H](O)[C@](C)(Cl)C(N)=C=O >> C/C(Cl)=C(/N)C=O.CC=O  1.79 ± 0.03  0.14 ± 0.03
C[C@@H](O)[C@](C)(Cl)C(N)=C=O >> C[C@H]1OC(O)=C(N)[C@@]1(C)Cl  1.80 ± 0.03  -0.73 ± 0.03
C[C@@H](O)[C@](C)(Cl)C(N)=C=O >> C[C@H]1OC(=O)[C@H](N)[C@@]1(C)Cl  1.94 ± 0.03  -1.49 ± 0.03
C[C@@H](O)[C@](C)(Cl)C(N)=C=O >> C[C@@]1(O)[C@](C)(Cl)[C@@]1(N)C=O  2.07 ± 0.09  0.11 ± 0.03
C[C@@H](O)[C@](C)(Cl)C(N)=C=O >> C[C@@H](O)[C@@]1(Cl)C[C@@]1(N)C=O  2.34 ± 0.03  0.20 ± 0.03
C[C@@H](O)[C@](C)(Cl)C(N)=C=O >> C[C@]1(Cl)[C@H](O)CC(=O)[C@@H]1N  2.44 ± 0.03  -1.00 ± 0.03
C[C@@H](O)[C@](C)(Cl)C(N)=C=O >> CC(Cl)C(N)=C=O.CC=O  3.95 ± 0.03  0.72 ± 0.03
C[C@@H](O)[C@](C)(Cl)C(N)=C=O >> C.CC(Cl)(C=O)C(N)=C=O  3.97 ± 0.03  0.63 ± 0.03
CC/C(C)=N/C(C)CC >> C/C=N/C(C)CC.C=C  2.64 ± 0.03  1.19 ± 0.03
CC/C(C)=N/C(C)CC >> C/C=C(\C)NC(C)CC  2.86 ± 0.03  0.25 ± 0.03
CC/C(C)=N/C(C)CC >> C=CCC.CCC(C)=N  3.30 ± 0.03  0.91 ± 0.03
CC/C(C)=N/C(C)CC >> C.C=C(CC)/N=C/CC  3.42 ± 0.03  0.89 ± 0.03
CC/C(C)=N/C(C)CC >> C=C(CC)/N=C\C.CC  3.62 ± 0.03  1.08 ± 0.03
CC/C(C)=N/C(C)CC >> C.C=C(CC)/N=C\CC  3.68 ± 0.03  0.99 ± 0.03